Computed reactions and their energies (gas phase, no zero-point energy; relative to the pair in contact; products in contact; closed-shell steps only)

reactant: COOCS(C)(=O)=O.[NH2-]
product: C=S(=O)([O-])COOC.N
reaction energy: -18.2 ± 0.7 kcal/mol

reactant: COOCS(C)(=O)=O.[NH2-]
product: COC=O.CS(=O)[O-].N
reaction energy: -115.5 ± 0.7 kcal/mol

reactant: C=CC=[N+](C)C.N
product: C=C([NH3+])CN(C)C
reaction energy: 9.6 ± 0.5 kcal/mol

reactant: COOCCN.C[O-]
product: CO.C[O-].NCC=O
reaction energy: -73.8 ± 0.6 kcal/mol

reactant: COOCCN.C[O-]
product: CO.COC([O-])CN
reaction energy: -70.5 ± 0.6 kcal/mol

reactant: COOCCN.C[O-]
product: CO.NCCOC[O-]
reaction energy: -76.0 ± 0.6 kcal/mol

reactant: COOCCC(C)=O.[CH2-]C#N
product: C=C([O-])CCOOC.CC#N
reaction energy: -13.4 ± 0.8 kcal/mol

reactant: COOCCC(C)=O.[CH2-]C#N
product: CC(=O)CC=O.CO.[CH2-]C#N
reaction energy: -66.8 ± 0.8 kcal/mol

reactant: COOCCC(C)=O.[CH2-]C#N
product: CC#N.CC(=O)CCOC[O-]
reaction energy: -72.5 ± 0.8 kcal/mol

reactant: COOCOC(C)=O.C[O-]
product: CC(=O)[O-].CO.COC=O
reaction energy: -116.1 ± 0.4 kcal/mol

reactant: COOCOC(C)=O.C[O-]
product: C=O.CC(=O)OC[O-].CO
reaction energy: -83.3 ± 0.4 kcal/mol

reactant: COOCc1ccc(C)cc1.[NH2-]
product: COOCc1[c-]cc(C)cc1.N
reaction energy: 1.3 ± 0.9 kcal/mol

reactant: COOCc1ccc(C)cc1.[NH2-]
product: Cc1ccc(COC[O-])cc1.N
reaction energy: -90.3 ± 0.8 kcal/mol

reactant: COOCSC.[N-]=[N+]=[N-]
product: CN=[N+]=[N-].CSCO[O-]
reaction energy: 26.2 ± 0.6 kcal/mol

reactant: C#CCOOC.[F-]
product: C#CC=O.CO.[F-]
reaction energy: -68.2 ± 0.5 kcal/mol

reactant: C#CCOOC.[F-]
product: C#CCO.C=O.[F-]
reaction energy: -68.4 ± 0.5 kcal/mol